Calculated start, saddle point and product (gas phase, electronic energies; ±0.6 kcal/mol)

C=C(C)[C@]1(C)CN[C@@H]1O → CC(C)=C(C)CNC=O

22
reactant, positions in Å
C 0.961 1.967 -0.183
C 0.449 0.820 -0.640
C 0.712 0.358 -2.046
C -0.399 -0.088 0.200
C -1.764 -0.349 -0.426
C -0.524 0.177 1.720
N -0.296 -1.266 1.950
C 0.292 -1.425 0.623
O 1.699 -1.405 0.573
H 1.568 2.593 -0.823
H 0.768 2.324 0.818
H 1.080 -0.668 -2.051
H -0.202 0.382 -2.641
H 1.449 0.994 -2.532
H -2.354 -0.989 0.230
H -1.670 -0.844 -1.391
H -2.301 0.589 -0.571
H 0.265 0.819 2.117
H -1.491 0.540 2.065
H 0.321 -1.513 2.711
H -0.009 -2.335 0.106
H 1.994 -0.493 0.662

22
transition state, 29.9 kcal/mol above the reactant
C 1.555 1.250 0.037
C 0.394 0.772 -0.596
C 0.415 0.621 -2.091
C -0.576 0.065 0.137
C -1.783 -0.519 -0.553
C -0.748 0.250 1.642
N -0.221 -1.062 2.040
C 0.499 -1.365 0.815
O 1.774 -1.181 0.774
H 2.299 1.736 -0.582
H 1.483 1.646 1.043
H 0.527 -0.429 -2.369
H -0.518 0.973 -2.532
H 1.239 1.178 -2.527
H -2.255 -1.256 0.097
H -1.526 -1.011 -1.489
H -2.522 0.256 -0.769
H -0.169 1.089 2.027
H -1.791 0.389 1.929
H 0.423 -1.026 2.821
H 0.112 -2.202 0.234
H 1.939 0.013 0.383

22
product, -24.2 kcal/mol relative to the reactant
C 1.620 1.310 -0.472
C 0.297 0.699 -0.849
C 0.064 0.723 -2.334
C -0.579 0.184 0.030
C -1.869 -0.492 -0.344
C -0.369 0.248 1.523
N -0.093 -1.061 2.106
C 0.907 -1.875 1.687
O 1.225 -2.912 2.233
H 1.610 2.387 -0.651
H 1.909 1.140 0.560
H 0.788 0.083 -2.843
H -0.934 0.414 -2.625
H 0.224 1.735 -2.710
H -2.004 -1.381 0.274
H -1.909 -0.805 -1.382
H -2.720 0.165 -0.151
H 0.403 0.966 1.794
H -1.295 0.595 1.981
H -0.528 -1.320 2.975
H 1.400 -1.508 0.776
H 2.403 0.895 -1.109

Bond lengths, start to saddle to product (Å; atoms in order): C4–C8 1.56, 1.91, 3.03; O9–H22 0.96, 1.27, 5.20; C1–H22 2.80, 1.34, 1.09